Isomers by computed energy, eV (electronic energies, gas phase; best shapes found; machine-learned potential, ±0.02 eV)

C/C(S)=C(\Br)C=P < CC1=C(Br)C(P)S1 < CC(=S)/C(Br)=C/P < C=C(S)/C(Br)=C/P < PC/C(Br)=C1\CS1
0.00, 0.01, 0.03, 0.22, 0.48